Computed reactions and their energies (electronic energies, gas phase; reactants and products apart; closed-shell steps only)

product, reaction energy (kJ/mol)

# C[C@H]1COC(=S)[C@@H]1/C=N\O
C[C@H]1CO[C@@]2(S)[C@@H]1[C@@H]2N=O	174 ± 3
CC1COC(S)=C1/C=N\O	35 ± 3  ([1,3] hydrogen shift)
C=CCOC(=S)/C=C/NO	113 ± 3
C[C@@H](C=O)[C@H](C=S)/C=N\O	72 ± 3

---

# CC(C)C(C)(N[SiH3])SS
C=C(N)C(C)C.[SiH3]SS	86 ± 3
CC(C)=C(C)SS.N[SiH3]	70 ± 3
C/C(=N\[SiH3])SS.CCC	79 ± 3

---

# C=C1P[C@](C)(F)[C@@]1(C)F
C=C1P=C(C)C1(C)F.F	41 ± 3  (loss of hydrogen fluoride)
C=C1PC(C)(F)C1=C.F	74 ± 3  (loss of hydrogen fluoride)
C=C1P(F)[C@H](C)[C@@]1(C)F	-103 ± 3
C=C1PC(=C)C1(C)F.F	72 ± 3  (loss of hydrogen fluoride)
C=C1[C@](C)(F)[C@@]1(C)PF	15 ± 3
C/C(F)=C(/C)F.C=C=P	167 ± 3  (retro-[2+2] cycloaddition)

---

# C=CC1(C(C)C)CO1
C=CC(C=O)C(C)C	-76 ± 1
C=C[C-]([O+]=C)C(C)C	160 ± 1  (ring opening)
C=CC(CO)=C(C)C	-43 ± 1
C/C=C(\C=O)C(C)C	-96 ± 1
C=C=C(CO)C(C)C	9 ± 1
C/C=C1/CO1.C=CC	142 ± 1  (loss of propene)

---

# CC(O)=C=N.NC#CC#CF
CC(O)(C#N)/C(C#CF)=C/N	-308 ± 3  (addition)
C/C(O)=C(/[NH-])C(F)=C=C=C=[NH2+]	-113 ± 9  (addition)
CC1(O)C(=N)C(F)=C1C#CN	-282 ± 3  ([2+2] cycloaddition)
CC(O)(C=N)C(=C=N)C#CF	-205 ± 3  (addition)
C/C(O)=C(\[NH-])C(=C=[NH2+])C#CF	9 ± 9  (addition)
CC(=C=N)OC(F)=C=C=CN	-165 ± 3  (addition)

---

# C#CC(C)=C=C(C)OCCC
C#CC(C)C#CC.CCC=O	48 ± 2
C#C/C(C)=C\C(=C)OCCC	-60 ± 2  ([1,3] hydrogen shift)
C#CC(=C)C#CC.CCCO	85 ± 2
C#CC(C)=C=CC.CCC=O	36 ± 2

---

# CCC(C)(F)CC=N
C=C(CC)CC=N.F	76 ± 2  (loss of hydrogen fluoride)
CC/C(C)=C\C=N.F	59 ± 2  (loss of hydrogen fluoride)
C/C=C(/C)CC=N.F	70 ± 2  (loss of hydrogen fluoride)
C/C=C(\C)CC=N.F	71 ± 2  (loss of hydrogen fluoride)
CC/C(C)=C/C=N.F	58 ± 2  (loss of hydrogen fluoride)
CCC(C)(F)/C=C/N	10 ± 2  ([1,3] hydrogen shift)
C=C(F)CC.C=CN	121 ± 2
C[C@]1(F)CC[C@H](N)C1	-40 ± 2

---

# CCC(O)(NO)OC(C)(C)C
CC(C)(C)O.CCC(=O)NO	-10 ± 3
CC(C)(C)O.CC/C(O)=N\O	14 ± 3
CC/C(=N\O)OC(C)(C)C.O	13 ± 3  (loss of water)
CC.CC(C)(C)OC(=O)NO	-25 ± 3  (loss of ethane)
CC.CC(C)(C)O/C(O)=N\O	62 ± 3  (loss of ethane)

---

# C[SiH](N)C1CCC1
[CH2-][SiH]([NH3+])C1CCC1	232 ± 2  ([1,3] hydrogen shift)
C[SiH]([NH3+])[C-]1CCC1	251 ± 2  ([1,3] hydrogen shift)
C1CCC1.C[SiH]=N	208 ± 2
C.N=[SiH]C1CCC1	208 ± 2  (loss of methane)
C1CCC1.C=[SiH]N	214 ± 2

---

# CCCCC#CCN=O
C=C=C(CCCC)N=O	-16 ± 3  ([1,3] shift of a group)
CCCC=C=C1CN1O	75 ± 3
C=C=CCN=O.C=CC	104 ± 3  (loss of propene)

---

# O=C(Br)N1C[SiH2]1
O=C=NC[SiH2]Br	-163 ± 2
BrC1=NC[SiH2]O1	-102 ± 2  ([1,3] shift of a group)
Br.O=[C-][N+]1=[SiH]C1	154 ± 2  (loss of hydrogen bromide)
O=C=N[SiH2]CBr	-183 ± 2
O=[C-][N+](=[SiH2])CBr	137 ± 2

---

# C=CP(CS)CC(N)O
C/C=P/CC(N)O.C=S	124 ± 3
C=C[PH]1(CC(N)O)CS1	101 ± 3
C=CP(CS)CC=O.N	45 ± 3  (loss of ammonia)
C=CP(CS)CC=N.O	56 ± 3  (loss of water)
C/C=P/CS.C=C(N)O	90 ± 3
C=CP(/C=C\N)CS.O	47 ± 3  (loss of water)
C[C@H]1O[C@H](N)CP1CS	-52 ± 3
C=CPCC(N)O.C=S	133 ± 3